Computed reactions, easiest found (gas phase, no zero-point energy; products apart; ±0.5 kcal/mol)

Reactions of C=C1N[C@@]1(CC)[C@H](C)O
  C=[C-]/[NH+]=C(/CC)C(C)O   Ea = 49.9 kcal/mol, reaction energy +27.4 kcal/mol
  C=C=N[C@H](CC)[C@H](C)O   Ea = 56.2 kcal/mol, reaction energy -11.9 kcal/mol
  C#C[C@](N)(CC)[C@H](C)O   Ea = 89.4 kcal/mol, reaction energy -1.2 kcal/mol

* * *

Reactions of CC1(CF)C[OH+]1
  C[C+](CO)CF   Ea = 14.8 kcal/mol, reaction energy +3.7 kcal/mol
  C[C@@H]1C[OH+][C@@H]1F   Ea = 18.1 kcal/mol, reaction energy -2.5 kcal/mol
  CC1(O)C[F+]C1   Ea = 35.0 kcal/mol, reaction energy +23.8 kcal/mol
  CCC(=[OH+])CF   Ea = 37.9 kcal/mol, reaction energy -22.0 kcal/mol

* * *

Reactions of C#C[C@@H](C)[C@H](F)S
  C#CC(C)C=S.F   Ea = 47.4 kcal/mol, reaction energy +12.2 kcal/mol
  C#CCC.FC=S   Ea = 80.7 kcal/mol, reaction energy +19.4 kcal/mol